Calculated barriers (electronic energies, gas phase; relative to separate molecules; closed-shell steps only)

Start: CC(N)(C#N)N=O

| product | barrier (kcal/mol) |
|---|---|
| C/C(N)=[N+](/[O-])C#N | 39.2 ± 0.5 |
| C=C(N)C#N.N=O | 45.2 ± 0.5 |
| CC1(C#N)NN1O | 63.6 ± 0.5 |
| N#CC(N)CN=O | 78.7 ± 2.1 |

* * *

Start: CC1(PN)CO1.O[C@@H]1C[C@H](F)O1

| product | barrier (kcal/mol) |
|---|---|
| C[C@](C[O-])(PN)[O+]1[C@H](O)C[C@@H]1F | 49.4 ± 0.9 |

* * *

Start: CCOCC(O)CCCl

| product | barrier (kcal/mol) |
|---|---|
| C=CC(O)COCC.Cl | 62.1 ± 0.6 |
| C=C.OCC(O)CCCl | 71.8 ± 0.6 |
| CCOC/C=C\CCl.O | 77.7 ± 0.6 |
| CCO/C=C/CCCl.O | 79.0 ± 0.6 |
| CC(O)CCCl.CC=O | 89.4 ± 2.1 |
| CCOC.O=CCCCl | 95.8 ± 0.6 |
| CCCl.CCOCC=O | 99.8 ± 0.6 |

* * *

Start: CC1(F)C=CCC=N1

| product | barrier (kcal/mol) |
|---|---|
| Cc1ccccn1.F | 42.0 ± 0.6 |
| CC1=CC(F)CC=N1 | 56.5 ± 0.6 |
| C#N.C=C/C=C(\C)F | 57.1 ± 0.6 |
| C[C@@]1(F)[C@H]2C=CCN21 | 62.6 ± 0.6 |
| C.Fc1ccccn1 | 63.3 ± 0.6 |

* * *

Start: BCCC(N)(N)CCCC

| product | barrier (kcal/mol) |
|---|---|
| BCCC(=N)CCCC.N | 59.2 ± 0.7 |
| BCC=C(N)N.CCCC | 91.5 ± 0.8 |

* * *

Start: O=C=C(SC1CC1)C(=S)Br

| product | barrier (kcal/mol) |
|---|---|
| O=C1CC[C@@H]2S[C@]12C(=S)Br | 41.4 ± 0.7 |
| O=C1CC2C[S+]2/C1=C(/[S-])Br | 42.3 ± 0.7 |
| O=C1/C(=C(\S)Br)S[C@@H]2C[C@H]12 | 52.5 ± 0.7 |
| S=C(Br)C#COC1CCS1 | 62.2 ± 1.1 |
| O=C=C=C(S)Br.S=C1CC1 | 70.0 ± 0.7 |
| C1=CC1.O=CC(=S)C(=S)Br | 73.5 ± 2.1 |
| S=CCCOC#CC(=S)Br | 79.6 ± 0.8 |
| O=C1/C(=C(\S)Br)SC12CC2 | 81.0 ± 0.8 |